Computed reactant, transition state and product (gas phase, electronic energies; ±3 kJ/mol)

CCC(O)(F)N(C)ON=O → CCC(=O)N(C)ON=O.F (loss of hydrogen fluoride)

19
reactant, positions in Å
C 1.917 1.164 -1.302
C 0.681 0.286 -1.168
C 0.381 -0.065 0.281
O 1.455 -0.573 0.971
F 0.014 1.139 0.913
N -0.665 -1.037 0.371
C -1.917 -0.717 -0.305
O -0.890 -1.420 1.704
N -1.636 -0.380 2.454
O -1.749 -0.725 3.557
H 1.820 2.069 -0.706
H 2.050 1.462 -2.340
H 2.819 0.634 -1.001
H 0.810 -0.648 -1.714
H -0.180 0.807 -1.580
H 2.114 0.122 1.033
H -1.753 -0.764 -1.378
H -2.318 0.259 -0.033
H -2.627 -1.492 -0.036

19
transition state, 98 kJ/mol above the reactant
C 1.969 0.922 -1.381
C 0.623 0.237 -1.228
C 0.403 -0.288 0.163
O 1.412 -0.464 0.990
F 0.327 1.536 1.097
N -0.734 -0.897 0.442
C -1.939 -0.865 -0.360
O -0.925 -1.319 1.724
N -1.422 -0.005 2.556
O -1.315 -0.226 3.664
H 2.028 1.771 -0.706
H 2.082 1.274 -2.405
H 2.784 0.238 -1.160
H 0.547 -0.612 -1.914
H -0.184 0.929 -1.461
H 1.383 0.487 1.358
H -1.686 -0.725 -1.404
H -2.583 -0.054 -0.022
H -2.445 -1.818 -0.232

19
product, -54 kJ/mol relative to the reactant
C 1.689 1.156 -1.327
C 0.424 0.325 -1.206
C 0.217 -0.206 0.196
O 0.951 0.059 1.136
F 2.743 1.877 1.682
N -0.842 -1.049 0.363
C -1.961 -1.260 -0.528
O -1.056 -1.516 1.634
N -1.592 -0.336 2.460
O -1.688 -0.654 3.560
H 1.652 2.030 -0.680
H 1.810 1.492 -2.354
H 2.566 0.578 -1.046
H 0.453 -0.520 -1.895
H -0.452 0.918 -1.479
H 2.133 1.199 1.465
H -1.660 -1.046 -1.547
H -2.802 -0.622 -0.256
H -2.262 -2.302 -0.459

Changing bonds at start, saddle and product (Å; atoms numbered as listed): C3–F5 1.41, 2.05, 3.60; O4–H16 0.96, 1.02, 1.67; F5–H16 2.34, 1.51, 0.94


O=C(CCc1ccccc1)NO → O/N=C(/O)CCc1ccccc1 ([1,3] hydrogen shift)

23
reactant, positions in Å
C -0.288 0.099 1.395
C -0.854 -0.244 2.749
O -1.533 -1.220 2.979
N -0.499 0.595 3.796
O -0.168 1.917 3.443
C -0.542 -1.007 0.376
C -0.020 -0.621 -0.980
C -0.828 0.074 -1.879
C -0.339 0.473 -3.118
C 0.973 0.180 -3.476
C 1.788 -0.516 -2.590
C 1.293 -0.912 -1.352
H -0.737 1.040 1.067
H 0.780 0.303 1.493
H -1.173 0.591 4.549
H 0.747 2.008 3.718
H -0.069 -1.928 0.718
H -1.612 -1.207 0.327
H -1.852 0.299 -1.607
H -0.981 1.007 -3.804
H 1.354 0.485 -4.440
H 2.806 -0.753 -2.863
H 1.929 -1.459 -0.668

23
transition state, 181 kJ/mol above the reactant
C -0.295 0.421 1.318
C -0.917 0.159 2.638
O -2.090 -0.339 2.820
N -0.444 0.357 3.842
O 0.715 1.104 4.080
C -0.316 -0.835 0.436
C 0.061 -0.513 -0.983
C -0.925 -0.167 -1.907
C -0.589 0.174 -3.212
C 0.742 0.172 -3.612
C 1.734 -0.172 -2.699
C 1.393 -0.513 -1.394
H -0.875 1.209 0.834
H 0.718 0.792 1.463
H -1.645 -0.075 4.074
H 1.240 0.537 4.654
H 0.368 -1.577 0.851
H -1.318 -1.262 0.467
H -1.963 -0.171 -1.599
H -1.367 0.434 -3.917
H 1.006 0.433 -4.627
H 2.771 -0.180 -3.004
H 2.169 -0.785 -0.690

23
product, 14 kJ/mol relative to the reactant
C -0.594 0.502 1.336
C -0.990 0.136 2.723
O -2.319 -0.033 2.906
N -0.227 -0.075 3.722
O 1.129 0.104 3.361
C -0.300 -0.757 0.504
C 0.113 -0.404 -0.897
C -0.845 -0.095 -1.862
C -0.466 0.263 -3.151
C 0.881 0.319 -3.492
C 1.844 0.014 -2.537
C 1.461 -0.342 -1.248
H -1.407 1.067 0.882
H 0.293 1.129 1.373
H -2.446 -0.316 3.818
H 1.571 -0.012 4.203
H 0.494 -1.319 0.997
H -1.189 -1.386 0.484
H -1.895 -0.142 -1.604
H -1.220 0.496 -3.890
H 1.179 0.588 -4.495
H 2.894 0.049 -2.794
H 2.212 -0.581 -0.506

Changing bonds at start, saddle and product (Å; atoms numbered as listed): N4–H15 1.01, 1.30, 2.23; O3–H15 2.42, 1.36, 0.96